Isomers, calculated energies in kcal/mol (electronic energies, gas phase; best shapes found; machine-learned potential)

CC(C=O)CSS  0.0
C[C@H](C=S)[C@H](O)S  12.8 ± 0.5
C[C@@H]1CSO[C@@H]1S  14.2 ± 0.5
CCCSOC=S  20.3 ± 0.5
CC(C=S)CSO  23.0 ± 0.5

CC1CCNN=C1CF  0.0
CC1CCN=[NH+][C-]1CF  20.5 ± 0.6
CC/C(C)=C(/CF)N=N  23.9 ± 0.6

CC1=CC(C)C=CO1  0.0
C=C1CC(C)C(=C)O1  3.4 ± 0.3
C#CC(C)CC(C)=O  18.4 ± 0.3
C=C1[C@@H](C(C)=O)[C@H]1C  22.5 ± 0.3
C#CC(C)CC(=C)O  29.7 ± 0.3
CC1(C)CC=C=CO1  45.0 ± 0.3
CC1=C=CC(C)(O)C1  60.0 ± 0.3

C=C1SC(CO)C(C)(C)C1=O  0.0
C#CC(=O)C(C)(C)C(S)CO  39.0 ± 0.8
CC1(C)C(O)=C=COCC1S  45.5 ± 0.8
C#CC(OSCCO)=C(C)C  61.8 ± 0.8

CCC(C)(C)/C=C/N  0.0
CC/C(C)=C(\C)CN  4.3 ± 0.6
C=C(CC)CCCN  5.5 ± 0.6
CC[C@@]1(C)C[C@@H]1CN  10.8 ± 0.6

CC1OC(=O)OC1=O  0.0
C=CC(=O)OC(=O)O  10.7 ± 0.3
CC(=O)OC(=O)C=O  21.9 ± 0.3
Cc1oc(=O)oc1O  22.5 ± 0.3
CC(=O)C(=O)OC=O  23.4 ± 0.3